Addition: 10 computed examples (gas phase, electronic energies; relative to separate molecules; closed-shell steps only; from a machine-learned potential)

(barrier, reaction energy; kJ/mol)
Br.O=C1C=CC(=O)C(C(F)F)=C1 → O=C1C=CC(O)(Br)C(C(F)F)=C1: 85 ± 4, -28 ± 4
C=CO/N=C/O.CSC#CCCl → CSC(=C=CCl)C(C)O/N=C/O: 146 ± 4, -123 ± 4
CCO.O=CC1=CC(=O)C=CC1=O → CCO[C@@H]1C(=O)C=CC(=O)[C@H]1C=O: 146 ± 2, -41 ± 2
CCC1=CC(=O)C=CC1=O.O=CO → CCC1=CC(=O)C(OC=O)CC1=O: 156 ± 3, -38 ± 2
O=C1C=CC(=O)C(C(F)F)=C1.O=CO → O=COC1CC(=O)C=C(C(F)F)C1=O: 161 ± 4, -36 ± 4
C#CC1=CC(=O)C=CC1=O.NN → C#CC1(NN)CC(=O)C=CC1=O: 173 ± 4, -58 ± 4
C1OC2(CN2)P1.C=C1CPC1=C → CC1=C(C[C@@H]2O[C@@]3(CN3)P2)PC1: 192 ± 9, -136 ± 4
BO.O=C1C=CC(=O)C=C1 → O=C1C=CC(OBO)=CC1: 224 ± 3, -207 ± 3
O=CC1=CC(=O)C=CC1=O.[SiH4] → O=CC1=C(O[SiH3])C=CC(=O)C1: 234 ± 3, -180 ± 3
F.O=C1C=CC(=O)C(CCl)=C1 → O=C1C=CC(O)=CC1(F)CCl: 259 ± 3, 13 ± 3